Isomers by computed energy, kcal/mol (electronic energies, gas phase; best shapes found; machine-learned potential, ±0.6 kcal/mol)

N/C=C1/C[SiH2]OCCC1O  0.0
CCOC([SiH3])/C(C=O)=C/N  40.4
NC/C(=C\[SiH3])C(O)CC=O  42.1
N/C=C1\[C@H](O)CCO[C@H]1[SiH3]  42.3
NC/C(=C/[SiH3])C(O)CC=O  42.6
CCOC([SiH3])/C(C=N)=C/O  45.7
C=C[C@@H](O)/C(=C\N)[C@@H](O)[SiH3]  55.1

C[C@@H]1SC[C@H](N)[C@]1(C)O  0.0
CC(=N)[C@](C)(O)[C@H](C)S  11.4
C=C(N)[C@](C)(O)[C@H](C)S  14.8

CO/N=C/c1ccc(C)cc1  0.0
Cc1ccc(/C=[N+](\C)[O-])cc1  5.9
Cc1ccc(C2ON2C)cc1  12.7
Cc1ccc([C]N(C)O)cc1  32.0
CC1=CC2=C(C=C1)C2N(C)O  58.0

C=C1NC(=O)OC1C  0.0
C=C1N=C(O)OC1C  15.0
C=C(N=C=O)C(C)O  17.6
C[C@H]1O[C@@]1(C)N=C=O  25.7

CC#COC(=O)CS  0.0
C[C-]1C2OC(=O)C[S+]12  13.3
CC1[C]OC(=O)CS1  13.9
CC#COC1(O)CS1  20.8
CC#CO/C(O)=C\S  22.9

C[SiH](Cl)OCC(N)=O  0.0
N[C@H]1CO[Si@H](CCl)O1  25.4
N[C@H]1CO[Si@@H](CCl)O1  26.8
N[SiH](CCl)OCC=O  38.5
NC(=O)CO[SiH2]CCl  46.5
N=C(O)CO[SiH2]CCl  58.4
N/C(O)=C\O[SiH2]CCl  70.6

CCO[SiH](C)O  0.0
CCOC[SiH2]O  51.4
CCO[SiH2]CO  55.9

COC/C=[N+](/C)[O-]  0.0
CO/C=C/N(C)O  6.4
CN(O)C1COC1  6.5
CON(C)C1CO1  14.7
[CH2-]/[N+](O)=C/COC  36.2

C#CCC(=C)C(C)(C)[N+](=N)[O-]  0.0
C#CCC(=C)C(C)(C)/N=[NH+]\[O-]  3.8
CC(C)(C1=CC=CC1)N1NO1  11.2
C#CCC(=C)C(C)(C)N1NO1  47.8

C/C=C/C(Cl)C(=O)F  0.0
CC(C=O)/C=C(/F)Cl  17.6
C[C@H]1[C@H]2O[C@@](F)(Cl)[C@@H]12  38.6